Calculated barriers (electronic energies, gas phase; relative to separate molecules; closed-shell steps only; machine-learned potential)

NC1=C(O)[C:3](O)([CH2:2][CH3:1])C=[CH:4]C1 → NC1=C(O)[C:3](O)=C[CH2:4]C1.[CH2:1]=[CH2:2] (loss of ethylene): broken C1–H5, C2–C3; formed C4–H5; barrier 63.2 ± 0.8 kcal/mol

CCC1(O)C=C[CH2:1]C([NH2:2])=C1O → CCC1(O)C=C[CH-:1]C([NH3+:2])=C1O ([1,3] hydrogen shift): broken C1–H3; formed N2–H3; barrier 72.1 ± 0.8 kcal/mol

S1[C@@H:3]2[S:2][NH:1][C@H:4]12 → S([CH:3]=[S:2])[CH:4]=[NH:1] (rearrangement): broken N1–S2, C3–C4; barrier 36.6 ± 0.3 kcal/mol

N1S[C@@H:1]2[S:2][C@H:3]12 → N1S[CH:1]=[C:3]1[SH:2] (rearrangement): broken C1–S2, C3–H4; formed S2–H4; barrier 41.2 ± 0.4 kcal/mol

[C@@H]12[NH:1][S:2][C@@H:3]1[S:4]2 → C1([CH:3]=[S:2])[NH:1][S:4]1 (rearrangement): broken N1–S2, C3–S4; formed N1–S4; barrier 44.1 ± 0.4 kcal/mol

CC[C:1](CCl)=[S:2].O=C[C:4]#CN=[CH2:3] → CC[C:1]1(CCl)[S:2][CH2:3]N=C=[C:4]1C=O ([4+2] cycloaddition): formed C1–C4, S2–C3; barrier 6.5 ± 0.9 kcal/mol

O=c1o[pH]c2c1N[CH2:1][O:2]2 → O=c1o[pH]c([O-:2])c1[NH+]=[CH2:1] (ring opening): broken C1–O2; barrier 11.7 ± 0.6 kcal/mol

O=[c:1]1c2[c:4]([pH:3][o:2]1)OCN2 → O=[C:1]=C1NCO[CH:4]1[P:3]=[O:2] (rearrangement): broken C1–O2, P3–H5; formed C4–H5; barrier 46.0 ± 0.7 kcal/mol